Computed reactant, transition state and product (gas phase, no zero-point energy; ±0.6 kcal/mol)

C/C(O)=[O+]/CC(=O)O → CC1=[O+]CC(O)(O)O1

Reactant (Å):
C 2.11 1.04 1.22
C 0.79 0.59 0.71
O -0.25 0.76 1.40
O 0.80 0.02 -0.45
C -0.35 -0.13 -1.32
C -1.50 -0.93 -0.73
O -1.86 -0.82 0.42
O -2.07 -1.68 -1.63
H 2.50 1.80 0.55
H 2.01 1.41 2.23
H 2.79 0.19 1.18
H -1.04 0.18 1.06
H 0.04 -0.62 -2.20
H -0.72 0.86 -1.58
H -2.85 -2.11 -1.25

Transition state (Å), 10 kcal/mol above it:
C 2.28 0.49 1.07
C 0.89 0.49 0.57
O -0.13 0.69 1.19
O 0.80 0.20 -0.76
C -0.50 0.35 -1.27
C -1.46 -0.61 -0.60
O -2.45 -0.28 0.13
O -1.31 -1.85 -0.87
H 2.89 1.16 0.46
H 2.30 0.79 2.11
H 2.70 -0.51 0.96
H -2.34 0.63 0.47
H -0.46 0.09 -2.32
H -0.87 1.36 -1.13
H -1.94 -2.42 -0.40

Product (Å), at 5 kcal/mol:
C 2.25 0.24 0.99
C 0.95 0.20 0.32
O -0.12 -0.18 0.89
O 0.86 0.53 -0.93
C -0.52 0.43 -1.36
C -1.25 -0.31 -0.25
O -2.37 0.19 0.27
O -1.36 -1.61 -0.52
H 2.88 0.99 0.54
H 2.11 0.42 2.06
H 2.72 -0.74 0.86
H -2.32 1.13 0.45
H -0.54 -0.13 -2.29
H -0.89 1.44 -1.50
H -1.99 -2.02 0.08

Bond lengths, start to saddle to product (Å; atoms in order): O3–H12 1.04, 2.33, 2.60; O3–C6 2.99, 2.59, 1.61; O7–H12 1.44, 0.97, 0.96


O=CO/C(=C/NS)CO → C=C(/C=N/S)OC=O.O (loss of water)

Reactant (Å):
O 2.22 0.74 -1.11
C 2.56 0.18 -0.10
O 1.75 -0.45 0.75
C 0.39 -0.45 0.38
C -0.47 0.12 1.23
N -1.84 0.14 0.99
S -2.82 1.19 1.88
C 0.01 -1.09 -0.91
O -0.46 -0.15 -1.86
H 3.59 0.12 0.26
H -0.14 0.56 2.16
H -2.09 0.06 0.01
H -2.42 2.38 1.38
H 0.85 -1.67 -1.30
H -0.82 -1.78 -0.74
H 0.25 0.49 -1.97

Transition state (Å), 38 kcal/mol above it:
O 1.97 0.80 -0.95
C 2.47 0.20 -0.03
O 1.84 -0.63 0.79
C 0.43 -0.75 0.59
C -0.41 0.12 1.28
N -1.55 0.45 0.69
S -2.72 1.17 1.70
C -0.05 -1.29 -0.64
O -0.57 -0.02 -1.60
H 3.52 0.26 0.23
H -0.13 0.53 2.25
H -1.20 0.34 -0.84
H -2.90 2.28 0.98
H 0.66 -1.80 -1.27
H -1.01 -1.79 -0.56
H 0.23 0.54 -1.57

Product (Å), at 2 kcal/mol:
O 1.91 1.16 -0.37
C 2.44 0.32 0.29
O 1.85 -0.79 0.77
C 0.48 -0.91 0.47
C -0.38 0.04 1.18
N -1.54 0.31 0.72
S -2.49 1.36 1.64
C 0.08 -1.88 -0.34
O -0.65 1.08 -2.18
H 3.49 0.34 0.61
H 0.03 0.48 2.09
H -1.19 0.75 -1.46
H -3.47 1.45 0.74
H 0.79 -2.53 -0.83
H -0.98 -2.02 -0.51
H 0.20 1.23 -1.76

Bond lengths, start to saddle to product (Å; atoms in order): N6–H12 1.01, 1.57, 2.24; C8–O9 1.42, 1.67, 3.56; O9–H12 2.49, 1.06, 0.96


C[C@@]12C[C@]1(CCl)CO2 → C=C1COC(C)(Cl)C1

Reactant (Å):
C -1.61 0.69 -1.05
C -0.85 -0.03 0.01
C -0.30 -1.41 -0.07
C 0.61 -0.25 0.27
C 1.81 0.10 -0.53
Cl 2.07 1.88 -0.59
C 0.30 0.19 1.69
O -1.12 0.31 1.37
H -1.26 0.38 -2.04
H -1.48 1.77 -0.95
H -2.67 0.46 -0.97
H -0.55 -2.13 0.70
H -0.16 -1.81 -1.06
H 1.69 -0.23 -1.56
H 2.72 -0.32 -0.12
H 0.48 -0.52 2.49
H 0.71 1.17 1.94

Transition state (Å), 28 kcal/mol above it:
C -1.83 0.83 -0.90
C -1.00 0.06 0.04
C -0.35 -1.23 -0.20
C 0.93 -0.67 0.38
C 1.98 -0.14 -0.40
Cl 1.64 1.75 -1.16
C 0.49 -0.02 1.65
O -0.81 0.57 1.24
H -1.36 0.80 -1.88
H -1.93 1.86 -0.58
H -2.81 0.37 -0.99
H -0.77 -2.06 0.37
H -0.30 -1.48 -1.26
H 2.19 -0.64 -1.34
H 2.88 0.12 0.14
H 0.30 -0.69 2.48
H 1.10 0.83 1.96

Product (Å), at -34 kcal/mol:
C -2.18 0.77 -0.71
C -0.73 0.68 -0.34
C 0.01 -0.60 -0.72
C 1.12 -0.63 0.29
C 2.25 -1.32 0.22
Cl 0.15 2.09 -1.14
C 0.73 0.33 1.39
O -0.58 0.78 1.04
H -2.30 0.71 -1.79
H -2.59 1.72 -0.36
H -2.72 -0.05 -0.23
H -0.68 -1.43 -0.56
H 0.35 -0.61 -1.75
H 2.47 -1.97 -0.61
H 3.00 -1.26 1.01
H 0.66 -0.14 2.37
H 1.41 1.18 1.43

Bond lengths, start to saddle to product (Å; atoms in order): C2–C4 1.51, 2.10, 2.35; C5–Cl6 1.80, 2.06, 4.23; C2–Cl6 3.54, 3.36, 1.84